Lowest calculated barriers found (electronic energies, gas phase; reactants and products apart; closed-shell steps only)

CCC1(O)CCON(C)S1
→ C=NSC(O)(CC)CCO: barrier 1.95 ± 0.09 eV, energy change -1.12 ± 0.03 eV
→ CCC(=O)CCON(C)S: barrier 1.96 ± 0.03 eV, energy change 0.17 ± 0.03 eV
→ CCC1(O)CCO/S1=N\C: barrier 2.02 ± 0.09 eV, energy change -0.67 ± 0.03 eV  ([1,2] shift of a group)
→ CC/C(O)=C\CO[NH+](C)[S-]: barrier 2.17 ± 0.03 eV, energy change 0.90 ± 0.03 eV
→ CCC1=CCON(C)S1.O: barrier 2.87 ± 0.03 eV, energy change 0.50 ± 0.03 eV  (loss of water)
→ C/C=C1\CCON(C)S1.O: barrier 2.89 ± 0.03 eV, energy change 0.54 ± 0.03 eV  (loss of water)
→ CCON(C)SC(=O)CC: barrier 3.83 ± 0.03 eV, energy change -0.04 ± 0.03 eV
C=C(C)NC/C=N/C#COC
→ C=C(C)N/C=C/NC#COC: barrier 3.00 ± 0.03 eV, energy change 0.28 ± 0.03 eV  ([1,3] hydrogen shift)
N=C=C(N)O
→ NC([O-])=C=[NH2+]: barrier 0.56 ± 0.02 eV, energy change -0.55 ± 0.02 eV  ([1,4] hydrogen shift)
→ N=CC(N)=O: barrier 0.91 ± 0.02 eV, energy change -1.91 ± 0.02 eV  ([1,3] hydrogen shift)
→ N=C(O)[C]N: barrier 1.27 ± 0.02 eV, energy change 0.05 ± 0.02 eV  ([1,4] hydrogen shift)
→ N#CC(N)=O.[H][H]: barrier 1.73 ± 0.02 eV, energy change -0.82 ± 0.02 eV  (loss of hydrogen)
→ N.N=C=C=O: barrier 1.79 ± 0.02 eV, energy change 0.91 ± 0.02 eV  (loss of ammonia)
→ N=CC(=N)O: barrier 1.82 ± 0.02 eV, energy change -1.46 ± 0.02 eV  ([1,3] hydrogen shift)
→ N=C=C=N.O: barrier 2.89 ± 0.02 eV, energy change 1.04 ± 0.02 eV  (loss of water)
C/C(F)=C/S.C=C=CCCP
→ CC(F)(C=S)C/C=C\CCP: barrier 1.09 ± 0.03 eV, energy change -1.52 ± 0.03 eV  (addition)
→ C=C[C@@H](CCP)[C@](C)(F)C=S: barrier 1.20 ± 0.03 eV, energy change -1.40 ± 0.03 eV  (addition)
→ C=C(CCCP)C(C)(F)C=S: barrier 1.22 ± 0.03 eV, energy change -1.44 ± 0.03 eV  (addition)
→ C=C[C@@H](CCP)[C@@H](S)C(=C)F: barrier 1.68 ± 0.03 eV, energy change -1.30 ± 0.03 eV  (addition)
C=CPC.N/C=C/B1CC1
→ CPCCC(C=N)B1CC1: barrier 1.83 ± 0.03 eV, energy change -0.58 ± 0.03 eV  (addition)
→ CPCCN/C=C/B1CC1: barrier 2.44 ± 0.03 eV, energy change -0.88 ± 0.03 eV  (addition)
CCC(C)(P)SC(C)=O
→ CC(O)=S.CCC(C)=P: barrier 1.72 ± 0.03 eV, energy change 0.95 ± 0.03 eV
→ C/C=C(\C)P.CC(O)=S: barrier 2.14 ± 0.03 eV, energy change 1.04 ± 0.03 eV
→ C=C(P)CC.CC(O)=S: barrier 2.15 ± 0.03 eV, energy change 1.06 ± 0.03 eV
→ CC(=O)S.CCC(C)=P: barrier 2.57 ± 0.03 eV, energy change 0.87 ± 0.03 eV
→ CC=O.CCC1(C)PS1: barrier 2.90 ± 0.03 eV, energy change 0.50 ± 0.03 eV  (loss of acetaldehyde)
→ C=C(O)SC(C)(P)CC: barrier 3.04 ± 0.03 eV, energy change 0.86 ± 0.03 eV  ([1,3] hydrogen shift)
→ CC[C@@]1(C)PO[C@@H](C)S1: barrier 3.15 ± 0.03 eV, energy change -0.51 ± 0.03 eV